Computed reactions and their energies (gas phase, no zero-point energy; products apart; closed-shell steps only; ±0.6 kcal/mol)

reaction, reaction energy (kcal/mol)
N/C=C(Br)\C=C/OCO -> C=O.N/C=C(/Br)CC=O | +8
N/C=C(Br)\C=C/OCO -> NC(CO)/C(Br)=C\C=O | -8
OC12N=CC=C1[SiH2]N2 -> N=C/C=C1/[SiH2]NC1=O | -15
OC12N=CC=C1[SiH2]N2 -> O=C1N=CC=C[SiH2]N1 | -34
OC12N=CC=C1[SiH2]N2 -> O[C@@]12N=CC[C@@]13[SiH2]N23 | +23
C=C(C)OC1CCO1 -> C1=COC1.CC(C)=O | +17
C=C(C)OC1CCO1 -> C=COC(=C)C.C=O | +17
C=C(C)OC1CCO1 -> C=C.C=C(C)OC=O | -2
C=C(C)OC1CCO1 -> C#CC.OC1CCO1 | +32
C=C(C)OC1CCO1 -> C=C=C.OC1CCO1 | +33
CC(C)(F)CC(S)CN -> CC(C)=CC(S)CN.F | +19
CC(C)(F)CC(S)CN -> C=C(C)CC(S)CN.F | +20
CC(C)(F)CC(S)CN -> C=C(S)CC(C)(C)F.N | +15
CC(C)(F)CC(S)CN -> CC(C)(F)C/C=C/N.S | +17
CC(C)(F)CC(S)CN -> CC(C)(F)CC=S.CN | +25
CC(C)(F)CC(S)CN -> CC(C)(F)C/C=C\N.S | +15
CC(C)(F)CC(S)CN -> CC(C)(C)F.NCC=S | +23
CC(C)(F)CC(S)CN -> C=N.CC(C)(F)CCS | +24
CNN(C)C#CCCl -> C=C=C(Cl)N(C)NC | -3
CNN(C)C#CCCl -> C=N.CN=C=CCCl | -18
CNN(C)C#CCCl -> C/N=[N+](C)\[C-]=C\CCl | +8
CNN(C)C#CCCl -> CN.CN=C=C=CCl | -1
N=C(O)[PH2+][BH-]1C=NCC1=O -> N#CO.O=C1C[NH+]=C[BH-]1P | +18